Isomers, calculated energies in kJ/mol (gas phase, no zero-point energy; best shapes found; machine-learned potential, ±3 kJ/mol)

C#CC(F)(CBr)OC(C)(C)C < CC(C)(C)OC(=C=CF)CBr < CC(C)(C)OC1(F)C/C1=C\Br < CC(C)(C)OC1=CC1(F)CBr
0, 4, 18, 37

BC(=N)CC(N)C#CC < B/C(N)=C\C(N)C#CC < BC(=N)[C@H]1/C(=C/C)[C@@H]1N
0, 26, 57

CN1CCOC(C=O)C1 < CN1CCOCC(=O)C1 < CN1C=C(CO)OCC1 < CN1CCOC2(CO2)C1 < C=CN(C)CC1(O)CO1
0, 5, 17, 70, 89

C=NN(C)C(=O)Cl < C=N/N=C(\Cl)OC < COC1(Cl)CN=N1 < C/N=N/C1(Cl)CO1
0, 81, 143, 157